Loss of methane, calculated (gas phase, no zero-point energy; products apart; closed-shell steps only; machine-learned potential)

(barrier, reaction energy; kcal/mol)
C[Si@]12C[C@H]1N2 → C.C1C2=[Si]1N2: 59.4 ± 0.4, 42.5 ± 0.4
C[Si](C)(C)C(O)C[SiH3] → C.C[Si]1(C)OC1C[SiH3]: 65.8 ± 0.6, 11.7 ± 0.6
C[Si](C)(C)C(O)CCC#N → C.C[Si]1(C)OC1CCC#N: 67.2 ± 0.7, 11.9 ± 0.7
CC(=O)C(C)CN(N)N → C.CC1CN(N)NC1=O: 74.8 ± 0.6, -5.5 ± 0.6
C=C/C(=C/C)[SiH](C)C=N → C.C=CC(C=C)=[SiH]C=N: 78.6 ± 0.6, 48.3 ± 0.6
CC/C(=N\O)C(C)C → C.C=C(N=O)C(C)C: 80.8 ± 0.6, 35.2 ± 0.6
CSC=C=C/C(O)=C/N → C.N/C=C(\O)C#CC=S: 85.3 ± 0.6, 19.2 ± 0.7
CC(C)C(C)(C)S → C.CC(=S)C(C)C: 86.3 ± 2.1, 15.1 ± 0.5
CC[C@H]1[C@@H](C)NC12CC2 → C.CCC1C=NC12CC2: 86.4 ± 2.1, 16.3 ± 0.6
C[B-]12[SH+]C1CC(C)(O)C2N → C.C[B-]12[SH+]C1CC(=O)C2N: 87.4 ± 0.7, 6.4 ± 0.7
C/C=N\CC(C)(O)C(C)(C)P → C.[C-]#[N+]CC(C)(O)C(C)(C)P: 92.4 ± 0.8, 18.5 ± 0.8
C[C@H](O)[C@@](N)(F)CN → C.NCC(N)(F)C=O: 95.0 ± 0.6, 18.6 ± 0.6
CSC[C@H](Br)[C@@H](C)O → C.CSCC(Br)C=O: 95.0 ± 0.6, 16.3 ± 0.6
CCC(C)(N)OPN → C.CCC(=N)OPN: 98.2 ± 0.6, 9.9 ± 0.6
CC(=N)C#CON → C.N#CC#CON: 104.6 ± 0.5, 6.1 ± 0.5